[1,3] hydrogen shift, calculated (gas phase, electronic energies; closed-shell steps only; machine-learned potential)

barrier, reaction energy in kcal/mol
CP(C)(=O)C/C=C\CC(N)=O>>CP(C)(=O)CC/C=C/C(N)=O  92.2 ± 0.8  6.1 ± 0.8
ON1CN=CCC1=S>>ON1CN=CC=C1S  57.5 ± 0.6  17.3 ± 0.6
CC(C)(N)C(S)=C=O>>CC(C)(N)C(=S)C=O  59.0 ± 2.1  0.0 ± 0.6
C=C(CC)N(C)C(C)O>>C=C([CH-]C)[NH+](C)C(C)O  80.2 ± 0.6  50.3 ± 0.6
O=C(O)C=C=C(O)[SiH2]O>>O=C(O)/C=C\C(=O)[SiH2]O  50.0 ± 0.6  -14.6 ± 0.6
O=C/C=C/COO>>OC=C=CCOO  72.9 ± 0.3  24.9 ± 0.3
SN=C1CNC1>>SNC1=CNC1  85.3 ± 0.4  10.5 ± 0.4
CC(=O)CSC(C)(C)F>>C/C(O)=C/SC(C)(C)F  69.8 ± 0.7  4.5 ± 0.6
CCC(Cl)/C=C/N>>CCC(Cl)CC=N  64.1 ± 0.5  -1.0 ± 0.5
CC(=O)OC/C=C/CP(C)(C)=O>>CC(=O)OCC/C=C/P(C)(C)=O  85.3 ± 0.8  0.2 ± 0.8
CN(C)C/C=C/CC(=O)OO>>C[NH+](C)C/[C-]=C/CC(=O)OO  64.3 ± 0.8  60.5 ± 0.8
C=CC/C=C\CP(=O)(OC)OC>>C=C/C=C/CCP(=O)(OC)OC  85.7 ± 0.8  -4.8 ± 0.8
CCC/C=C\CP(=O)(O)O>>CCC/C=C\CP(=O)([O-])[OH2+]  46.2 ± 0.7  31.8 ± 0.7
CC/C(=N/CO)C(S)N(C)C>>C/C=C(/NCO)C(S)N(C)C  70.7 ± 0.8  1.3 ± 0.8
CNCP(O)OC>>CNCP([O-])[OH+]C  42.8 ± 0.5  19.8 ± 0.5
CC1COC(=N)C1>>CC1C=C(N)OC1  75.4 ± 0.5  10.9 ± 0.5
O=[N+]([O-])NC/C=C/CF>>[O-]/[N+](O)=N\C/C=C/CF  38.8 ± 0.6  7.9 ± 0.6
CCN(C)N(CF)C(C)=O>>C=C(O)N(CF)N(C)CC  69.8 ± 0.7  23.8 ± 0.7
O=[N+]([O-])CS(=O)(=O)Cl>>O=S(=O)(Cl)/C=[N+](/[O-])O  55.5 ± 0.6  11.8 ± 0.6
C#C[C@@H](OC)[C@@](C)(NO)OC>>C#C[C-](OC)C(C)([NH2+]O)OC  66.6 ± 0.8  49.3 ± 0.8
CCC(=O)/N=C(\N)CC>>C/C=C(/N)NC(=O)CC  64.5 ± 0.6  9.7 ± 0.6
C=C1NO[C@@H]([SiH3])S[C@H]1C>>CC1=NO[C@@H]([SiH3])S[C@H]1C  59.4 ± 0.6  -9.8 ± 0.6
BOC(C)C(=O)/C=C/C>>BO/C(C)=C(O)\C=C\C  69.1 ± 0.6  9.5 ± 0.6
CC1=NOSC1>>C=C1CSON1  74.5 ± 0.5  17.1 ± 0.4
C/C=C(\F)C/C(S)=C\C>>C/C=C(\F)CC(=S)CC  56.4 ± 0.7  -1.6 ± 0.6